Easiest reactions found, calculated (electronic energies, gas phase; reactants and products apart; closed-shell steps only; from a machine-learned potential, ±0.5 kcal/mol)

ClC1=CNN=CC1

| product | barrier (kcal/mol) | reaction energy (kcal/mol) | kind |
|---|---|---|---|
| C#N.C=C(Cl)C=N | 41 | 9 | retro-[4+2] cycloaddition |
| ClC1=C[NH2+][N-]C=C1 | 44 | 32 | hydrogen shift |
| ClC1=C[N-][NH+]=CC1 | 62 | 17 | [1,2] hydrogen shift |
| Cl[C@@]12CN=N[C@@H]1C2 | 75 | 17 |  |
| ClC1=CNN[C]C1 | 80 | 43 | [1,2] hydrogen shift |

---

C=NC(=O)CN.OC1=NC1=S

| product | barrier (kcal/mol) | reaction energy (kcal/mol) | kind |
|---|---|---|---|
| NCC1=NCSC2(N=C2O)O1 | 13 | -24 | [4+2] cycloaddition |
| C=N[C@@]1(CN)O[C@]2(O)N=C2S1 | 17 | 12 | [4+2] cycloaddition |

---

C/N=C(\Br)NO.C=C(N)N1CC1

| product | barrier (kcal/mol) | reaction energy (kcal/mol) | kind |
|---|---|---|---|
| C=N[C@@](Br)(NO)[C@@](C)(N)N1CC1 | 38 | -10 | addition |